Easiest reactions found, calculated (gas phase, no zero-point energy; relative to separate molecules; products apart, ions in contact; closed-shell steps only; machine-learned potential)

# CCC#CC(=S)C(F)=C=NC

| product | reaction energy (eV) | barrier (eV) |
|---|---|---|
| CCC#C/C(SC)=C(\F)C#N | -1.13 ± 0.03 | 2.07 ± 0.09 |
| CC=C=C=C(S)C(F)=C=NC | +0.57 ± 0.03 | 2.30 ± 0.03 |


# CNC(C)N(C)CSC

| product | reaction energy (eV) | barrier (eV) |
|---|---|---|
| C=CNC.CNCSC | +0.66 ± 0.03 | 3.07 ± 0.03 |
| C/N=C/SC.C[CH-][NH2+]C | +3.11 ± 0.03 | 3.42 ± 0.03 |


# CC[C@@]1(C)S[C@@H]1N(O)C#N

| product | reaction energy (eV) | barrier (eV) |
|---|---|---|
| CCC(C)(/C=N/C#N)SO | -1.27 ± 0.03 | 2.26 ± 0.09 |
| C=C(CC)C(S)N(O)C#N | +0.27 ± 0.03 | 2.39 ± 0.03 |
| CC/C(C)=C/SN=C=NO | +0.75 ± 0.03 | 2.41 ± 0.03 |
| C/C=C(/C)C(S)N(O)C#N | +0.23 ± 0.03 | 2.55 ± 0.03 |
| CCC1(C)CS1.N#CN=O | +1.50 ± 0.03 | 4.33 ± 0.03 |


# CC1=C2CC12.O/C=C1\NC1O

| product | reaction energy (eV) | barrier (eV) |
|---|---|---|
| CC1=CCC1N/C(C=O)=C\O | -4.38 ± 0.03 | -0.02 ± 0.03 |


# C/C=C/NN.N/C=C\C#CO

| product | reaction energy (eV) | barrier (eV) |
|---|---|---|
| CC(/C=N/N)C(/C=C\N)=C/O | -2.32 ± 0.03 | 1.15 ± 0.03 |


# CCC(C)(P)CS

| product | reaction energy (eV) | barrier (eV) |
|---|---|---|
| CCC(C)(S)CP | -0.07 ± 0.02 | 2.80 ± 0.02 |
| C=S.CCC(C)P | +1.18 ± 0.02 | 3.43 ± 0.02 |
| C=C(P)CC.CS | +0.98 ± 0.02 | 3.62 ± 0.09 |
| CCC(C)=P.CS | +0.87 ± 0.02 | 3.65 ± 0.02 |
| CC.CC(=P)CS | +0.82 ± 0.02 | 3.69 ± 0.02 |
| CCCC(C)(P)S | +0.02 ± 0.02 | 3.80 ± 0.02 |


# N#CC(Cl)CCC[O-]

| product | reaction energy (eV) | barrier (eV) |
|---|---|---|
| N#C[C-](Cl)CCCO | -0.25 ± 0.02 | 0.06 ± 0.02 |
| N#CC1CCCO1.[Cl-] | -1.82 ± 0.02 | 0.19 ± 0.02 |
| N#C/C=C/CCO.[Cl-] | -1.93 ± 0.02 | 0.91 ± 0.02 |
| N#C/C=C\CCO.[Cl-] | -1.94 ± 0.02 | 0.92 ± 0.02 |
| N#CC(Cl)C[CH-]CO | +1.13 ± 0.03 | 1.89 ± 0.02 |
| C1COC1.N#C[CH-]Cl | +1.39 ± 0.02 | 2.16 ± 0.03 |


# C1SP2C[SiH]12.CCPC(C)Cl

| product | reaction energy (eV) | barrier (eV) |
|---|---|---|
| CCP[C@@H](C)P1C[Si@H](Cl)CS1 | -3.08 ± 0.03 | 1.04 ± 0.09 |